Computed barriers and reaction energies (electronic energies, gas phase; products apart; closed-shell steps only; from a machine-learned potential)

C=N[N:1]1CCC[NH:2][CH2:3]1 → C=N[NH:1]CCC[N:2]=[CH2:3] (rearrangement): broken N1–C3, N2–H4; formed N1–H4; barrier 72.2 ± 0.7 kcal/mol; energy change 13.9 ± 0.6 kcal/mol

C1NC[CH2:4][CH2:3][N:2]1N=[CH2:1] → C(NC[CH:4]=[CH2:3])/[N:2]=N\[CH3:1] (rearrangement): broken N2–C3, C4–H5; formed C1–H5; barrier 72.4 ± 0.6 kcal/mol; energy change 27.5 ± 0.6 kcal/mol

C=NN1C[CH2:1][CH2:2][NH:3]C1 → C=NN(C[CH:1]=[CH2:2])C[NH2:3] (rearrangement): broken C1–H4, C2–N3; formed N3–H4; barrier 76.0 ± 0.6 kcal/mol; energy change 16.0 ± 0.6 kcal/mol

C=NN1C[CH2:1][CH2:2][NH:3]C1 → C=NN(C[CH3:1])C[N:3]=[CH2:2] (rearrangement): broken C1–C2, N3–H4; formed C1–H4; barrier 111.7 ± 0.6 kcal/mol; energy change 17.1 ± 0.6 kcal/mol

C1NC[CH2:3]CN1[N:2]=[CH2:1] → C1NC[CH:3]2CN1[NH:2][CH2:1]2 (rearrangement): broken C3–H4; formed C1–C3, N2–H4; barrier 112.8 ± 0.6 kcal/mol; energy change -7.4 ± 0.6 kcal/mol

---

CC(=[CH2:1])[C:2](=O)[CH2:3]C#[N:4] → CC([CH2:1][N:4]=C=[CH2:3])=[C:2]=O ([3,3] sigmatropic shift): broken C2–C3; formed C1–N4; barrier 58.2 ± 0.6 kcal/mol; energy change 36.4 ± 0.6 kcal/mol

C=C(C)C(=[O:1])[CH2:2]C#N → C=C(C)/C([OH:1])=[CH:2]\C#N ([1,3] hydrogen shift): broken C2–H3; formed O1–H3; barrier 60.3 ± 0.6 kcal/mol; energy change 6.5 ± 0.6 kcal/mol

C[C:2](C(=O)[CH2:3]C#N)=[CH2:1] → C[C:2]1([CH3:1])C(=O)[CH:3]1C#N (rearrangement): broken C3–H4; formed C1–H4, C2–C3; barrier 69.7 ± 0.6 kcal/mol; energy change 22.9 ± 0.6 kcal/mol

C[C:2](C(=O)[CH2:3]C#N)=[CH2:1] → C[C@H:2]1C(=O)[C@H:3](C#N)[CH2:1]1 (rearrangement): broken C3–H4; formed C1–C3, C2–H4; barrier 78.0 ± 0.6 kcal/mol; energy change 4.7 ± 0.6 kcal/mol

O=C(C[C:3]#[N:4])C(=[CH2:1])[CH3:2] → O=C1C[C:3](=[NH:4])[CH2:1]C1=[CH2:2] (rearrangement): broken C2–H5; formed C1–C3, N4–H5; barrier 82.0 ± 0.6 kcal/mol; energy change 0.9 ± 0.6 kcal/mol

C=C(C)C(=O)[CH2:1]C#[N:2] → C=C(C)C(=O)[CH:1]=C=[NH:2] (rearrangement): broken C1–H3; formed N2–H3; barrier 83.8 ± 0.6 kcal/mol; energy change 20.2 ± 0.6 kcal/mol

---

C[C@@]1([OH:3])C[C@H]2C[C@@]2(O)[C:2]1=[CH2:1] → C[C@@]12C[C@H]3C[C@@]3(O)[C@:2]1([CH3:1])[O:3]2 (rearrangement): broken O3–H4; formed C1–H4, C2–O3; barrier 62.8 ± 0.4 kcal/mol; energy change 1.4 ± 0.4 kcal/mol

C=C1[C@@](C)(O)C[C@@H:1]2C[C@:2]12[OH:3] → C=C1C(C)(O)C[CH2:1]C[C:2]1=[O:3] (rearrangement): broken C1–C2, O3–H4; formed C1–H4; barrier 69.1 ± 0.4 kcal/mol; energy change -25.6 ± 0.4 kcal/mol

C=C1[C@](C)(O)C[C@H:1]2[CH2:2][C@@:3]12O → C=C1C(C)(O)C[CH2:1][CH:2]=[C:3]1O (rearrangement): broken C1–C3, C2–H4; formed C1–H4; barrier 81.9 ± 0.4 kcal/mol; energy change -19.0 ± 0.4 kcal/mol

C=[C:1]1[C@@](C)(O)C[C@@H]2C[C@@:2]21[OH:3] → C=[CH:1][C@@](C)(O)C[C@@H]1C[C:2]1=[O:3] (rearrangement): broken C1–C2, O3–H4; formed C1–H4; barrier 91.2 ± 0.4 kcal/mol; energy change 19.5 ± 0.4 kcal/mol

C=C1[C@](C)(O)C[C@H:1]2C[C@@:2]12[OH:3] → C=C1C(C)(O)C[C:1]2=[C:2]1C2.[OH2:3] (loss of water): broken C1–H4, C2–O3; formed O3–H4; barrier 91.7 ± 0.4 kcal/mol; energy change 57.1 ± 0.4 kcal/mol

---

C#C/[C:1](Cl)=C1\N=C(C)[NH:2][CH:3]1C → C#C[C@:1]1(Cl)/C(=N/C(C)=[NH:2])[C@@H:3]1C ([1,5] shift of a group): broken N2–C3; formed C1–C3; barrier 70.7 ± 2.1 kcal/mol; energy change 45.3 ± 0.8 kcal/mol

C#C/[C:1](Cl)=[C:2]1\N=C(C)NC1[CH3:3] → C#C[C@H:1](Cl)[C@@:2]12N=C(C)N[C@@H]1[CH2:3]2 (rearrangement): broken C3–H4; formed C1–H4, C2–C3; barrier 74.8 ± 0.8 kcal/mol; energy change 17.3 ± 0.8 kcal/mol

C#C/C(Cl)=C1\N=[C:1](C)N[CH:2]1C → C#C/C(Cl)=C1\[N-][CH:1](C)[NH+]=[C:2]1C (hydrogen shift): broken C2–H3; formed C1–H3; barrier 100.1 ± 2.1 kcal/mol; energy change 36.4 ± 2.2 kcal/mol

C#C/C(Cl)=[C:1]1\N=C(C)[NH:2][CH:3]1C → C#C\C(Cl)=[CH:1]/N=C(C)\[N:2]=[CH:3]\C (rearrangement): broken C1–C3, N2–H4; formed C1–H4; barrier 106.9 ± 0.8 kcal/mol; energy change 24.2 ± 0.8 kcal/mol